Isomers by computed energy, eV (gas phase, no zero-point energy; best shapes found; from a machine-learned potential, ±0.02 eV)

NC1=CC(=O)SCO1 < N=C1CC(=O)SCO1 < N=C1C=C(O)SCO1 < NC(C=C=O)OC=S < NC1=C=C(O)SCO1 < N=C1C=C([O-])SC[OH+]1
0.00, 0.12, 0.58, 1.16, 1.92, 2.39

CC(C)(CBr)CC(=O)O < CC(C)(C)COC(=O)Br < CC1(C)COC(O)(Br)C1 < CC(C)(CO)CC(=O)Br
0.00, 0.53, 0.69, 0.73

CC(=S)NSCO < CC(=S)OCSN < CC1(S)NSCO1
0.00, 0.15, 0.20

CC(=S)CCC(=O)F < CC(=S)C(C)C(=O)F < C[C@]1(S)C[C@@H]1C(=O)F < CC(=S)C/C=C(/O)F < CC(S)(C=C=O)CF < CC1(S)C/C1=C(/O)F
0.00, 0.13, 0.44, 1.09, 1.11, 2.03